Calculated reactions (gas phase, no zero-point energy; relative to the pair in contact; closed-shell steps only; ±0.03 eV)

reaction, barrier (eV)
C=[O+]C.CC(=O)O/C=C/CCl>>C=C/C=[O+]\C(C)=O.C=O.CCl  2.47
CC(C)(C)/C=C/CCl.[OH-]>>CC(C)(C)/C=C/[CH-]Cl.O  0.14
CC(C)(C)/C=C/CCl.[OH-]>>CC(C)(C)/[C-]=C/CCl.O  0.24
CC(C)(C)/C=C/CCl.[OH-]>>CC(C)(C)/C=[C-]/CCl.O  0.28
CC(C)(C)/C=C/CCl.[OH-]>>C=CC(O)C(C)(C)C.[Cl-]  0.30
CC(C)(C)/C=C/CCl.[OH-]>>CC(C)(C)[CH-]C(O)CCl  0.52
ClC/C=C/C1CC1.O=[N+]=O>>O=[N+]([O-])Cl.[CH2+]/C=C/C1CC1  0.04
N/C=C/CCl.[Br-]>>C=CC(N)Br.[Cl-]  0.98
N/C=C/CCl.[Br-]>>N/C=C/CBr.[Cl-]  1.08